Calculated relative energies of isomers, kcal/mol (gas phase, no zero-point energy; best shapes found; machine-learned potential, ±0.7 kcal/mol)

C=CC(C(=O)OC)S(C)=O  0.0
C=C/C(=C(/[O-])OC)[S+](C)O  14.0
C=CC(C(=O)[O-])[S+](C)OC  28.8
C=CC1[S+]([CH2-])OC1(O)OC  39.6